Isomers by computed energy, kJ/mol (electronic energies, gas phase; best shapes found; machine-learned potential, ±2 kJ/mol)

C=CC(CC)C[SiH2]F  0
CC[C@@H]1C[SiH2]C[C@H]1F  101
C=C(F)C(CC)C[SiH3]  200